[1,2] hydrogen shift, calculated (gas phase, no zero-point energy; closed-shell steps only; machine-learned potential)

(barrier, reaction energy; kcal/mol)
C/C(Cl)=C/O>>CC(Cl)[C]O  65.5 ± 0.4  +43.1 ± 0.3
C/C(=C\N)[Si](C)(C)C>>CC([C]N)[Si](C)(C)C  63.8 ± 0.6  +34.6 ± 0.6
C/C=C/SC>>CC[C]SC  65.6 ± 0.3  +44.1 ± 0.3
NC1=[NH+][C-]=CC1>>NC1=NC=CC1  39.3 ± 0.4  -53.8 ± 0.4
CC(=O)N/C=C/C=C/c1cccs1>>C/C([O-])=N/C/C=C/C=C1\C=CC=[S+]1  76.1 ± 0.9  +66.0 ± 2.2
C=NNCC>>[CH]NNCC  81.8 ± 0.4  +40.5 ± 0.3
CCSC(=S)/N=N\C>>C=[NH+]/N=C(\[S-])SCC  60.5 ± 0.6  -9.2 ± 0.6
COC(=O)/C(C)=C/SC>>COC(=O)C(C)[C]SC  69.7 ± 0.6  +49.1 ± 0.6
CC1=CC(=O)OC=CO1>>CC1=CC(=O)[OH+][C-]=CO1  86.4 ± 0.4  +71.5 ± 0.4
CCN1CC1(C)C>>CC[NH+]1[CH-]C1(C)C  65.8 ± 0.5  +47.7 ± 0.5